Computed reactions, easiest found (gas phase, electronic energies; relative to separate molecules; products apart, ions in contact; closed-shell steps only; machine-learned potential)

Reactions of C=C(S)C(C)=C=C=O
  C=C1SC1(C)C=C=O   barrier 65 ± 9 kJ/mol, ΔE -18 ± 2 kJ/mol
  CC1=C(S)CC1=C=O   barrier 147 ± 3 kJ/mol, ΔE -8 ± 2 kJ/mol  (ring closure (ring of 4))
  CC(=S)C(C)=C=C=O   barrier 246 ± 2 kJ/mol, ΔE -9 ± 2 kJ/mol  ([1,3] hydrogen shift)

Reactions of C/C=C(\O)CCN
  C=CC(=O)CCN.[H][H]   barrier 260 ± 2 kJ/mol, ΔE +107 ± 2 kJ/mol  (loss of hydrogen)
  CCC(=O)CCN   barrier 264 ± 2 kJ/mol, ΔE -46 ± 2 kJ/mol  ([1,3] hydrogen shift)
  CCC1(O)CCN1   barrier 301 ± 2 kJ/mol, ΔE +15 ± 2 kJ/mol
  CC=C=CCN.O   barrier 355 ± 2 kJ/mol, ΔE +121 ± 2 kJ/mol  (loss of water)
  CC=C=O.CCN   barrier 378 ± 2 kJ/mol, ΔE +80 ± 2 kJ/mol
  C[C@H]1NCC[C@@H]1O   barrier 446 ± 2 kJ/mol, ΔE -27 ± 2 kJ/mol

Reactions of CC[C@H](F)[C@](F)(Br)[C@H](C)Cl
  Br.CC/C(F)=C(\F)C(C)Cl   barrier 254 ± 3 kJ/mol, ΔE +93 ± 3 kJ/mol  (loss of hydrogen bromide)
  Br.CCC(F)/C(F)=C(\C)Cl   barrier 256 ± 3 kJ/mol, ΔE +92 ± 3 kJ/mol  (loss of hydrogen bromide)
  C=C[C@@](F)(Br)[C@@H](F)CC.Cl   barrier 280 ± 3 kJ/mol, ΔE +86 ± 3 kJ/mol  (loss of hydrogen chloride)
  CCC(F)/C(Br)=C(/C)Cl.F   barrier 290 ± 3 kJ/mol, ΔE +59 ± 3 kJ/mol  (loss of hydrogen fluoride)
  CC/C(F)=C(/Br)C(C)Cl.F   barrier 326 ± 3 kJ/mol, ΔE +62 ± 3 kJ/mol  (loss of hydrogen fluoride)
  CC[C@H](F)[C@](C)(F)[C@H](Cl)Br   barrier 362 ± 3 kJ/mol, ΔE +14 ± 3 kJ/mol
  CC[C@H](F)[C@](F)(Br)CCCl   barrier 362 ± 3 kJ/mol, ΔE +8 ± 3 kJ/mol

Reactions of NP1OCC=CC1(Cl)Cl
  NP1OCC(Cl)C=C1Cl   barrier 153 ± 3 kJ/mol, ΔE -25 ± 3 kJ/mol  ([1,3] shift of a group)
  Cl.NP1OC=CC=C1Cl   barrier 155 ± 3 kJ/mol, ΔE +15 ± 3 kJ/mol  (loss of hydrogen chloride)
  N=POCCC=C(Cl)Cl   barrier 228 ± 3 kJ/mol, ΔE +57 ± 3 kJ/mol
  N=PC(Cl)(Cl)/C=C\CO   barrier 232 ± 3 kJ/mol, ΔE +168 ± 3 kJ/mol
  N=POC/C=C\C(Cl)Cl   barrier 339 ± 3 kJ/mol, ΔE +59 ± 3 kJ/mol

Reactions of C=C(C)[C@H]1CCO[C@H]1C
  C=COCCC=C(C)C   barrier 228 ± 2 kJ/mol, ΔE +63 ± 2 kJ/mol
  C=CC(CCO)C(=C)C   barrier 280 ± 2 kJ/mol, ΔE +52 ± 2 kJ/mol
  C=C[C@H](C(=C)C)[C@H](C)O   barrier 360 ± 2 kJ/mol, ΔE +42 ± 2 kJ/mol
  C[C@@H]1CC[C@@H]2OCC[C@H]12   barrier 450 ± 2 kJ/mol, ΔE -67 ± 2 kJ/mol

Reactions of C=C=C1C(Cl)=NN1C
  C=C=C=C(Cl)/N=N/C   barrier 123 ± 2 kJ/mol, ΔE 0 ± 2 kJ/mol  (ring opening)
  C=N/N=C(/Cl)C#CC   barrier 210 ± 2 kJ/mol, ΔE -71 ± 2 kJ/mol
  C=C=C(N=C)C(=N)Cl   barrier 314 ± 9 kJ/mol, ΔE -137 ± 2 kJ/mol

Reactions of CC1(C)CC(Cl)CO1
  CC1(C)C=CCO1.Cl   barrier 238 ± 2 kJ/mol, ΔE +77 ± 2 kJ/mol  (loss of hydrogen chloride)
  CC1(C)CC=CO1.Cl   barrier 239 ± 2 kJ/mol, ΔE +60 ± 2 kJ/mol  (loss of hydrogen chloride)
  CC1(C)CCC(Cl)O1   barrier 247 ± 2 kJ/mol, ΔE -26 ± 2 kJ/mol
  C=C(C)CC(Cl)CO   barrier 277 ± 2 kJ/mol, ΔE +47 ± 2 kJ/mol
  CC1(C)OCCC1Cl   barrier 298 ± 2 kJ/mol, ΔE 0 ± 2 kJ/mol
  CC1(C)C=CC[OH+]1.[Cl-]   barrier 337 ± 2 kJ/mol, ΔE +244 ± 2 kJ/mol  (loss of chloride)
  CC(C)=CC(Cl)CO   barrier 346 ± 2 kJ/mol, ΔE +43 ± 2 kJ/mol
  C[C@@]12C[C@@H](CO1)C2.Cl   barrier 351 ± 3 kJ/mol, ΔE +130 ± 2 kJ/mol  (loss of hydrogen chloride)
  C=C(Cl)CC(C)(C)O   barrier 365 ± 2 kJ/mol, ΔE +33 ± 2 kJ/mol

Reactions of C1=NOC1.O=C1CCNN1
  CO/N=C\N1CCC(=O)N1   barrier 319 ± 3 kJ/mol, ΔE -114 ± 3 kJ/mol